Calculated reactions, lowest barriers found (gas phase, no zero-point energy; reactants and products apart)

{
 "reactant": "CC(C)C1CON1CCCS",
 "reactions_kj_mol": [
  {
   "product": "C=O.CC(C)/C=N/CCCS",
   "barrier": 158,
   "reaction_energy": -102,
   "error": 9,
   "type": "retro-[2+2] cycloaddition"
  }
 ]
}

---

{
 "reactant": "COC(C[SiH3])C(C)C",
 "reactions_kj_mol": [
  {
   "product": "C=CC(C)C.CO[SiH3]",
   "barrier": 155,
   "reaction_energy": -18,
   "error": 2
  },
  {
   "product": "CC(C)/C=C/[SiH3].CO",
   "barrier": 262,
   "reaction_energy": 67,
   "error": 2,
   "type": "loss of methanol"
  },
  {
   "product": "CC(C)=CC[SiH3].CO",
   "barrier": 295,
   "reaction_energy": 60,
   "error": 2,
   "type": "loss of methanol"
  },
  {
   "product": "C[SiH2]CC(O)C(C)C",
   "barrier": 400,
   "reaction_energy": -85,
   "error": 9
  },
  {
   "product": "CCC.CO/C=C/[SiH3]",
   "barrier": 453,
   "reaction_energy": 75,
   "error": 2
  }
 ]
}

---

{
 "reactant": "FC(=S)/N=C/Cl.FC1=C(S)C1",
 "reactions_kj_mol": [
  {
   "product": "FC1=N[C@H](Cl)[C@]2(S)C[C@]2(F)S1",
   "barrier": 14,
   "reaction_energy": -272,
   "error": 3,
   "type": "[4+2] cycloaddition"
  },
  {
   "product": "FC1=C(SC(Cl)/N=C(/F)S)C1",
   "barrier": 45,
   "reaction_energy": -66,
   "error": 3,
   "type": "addition"
  },
  {
   "product": "FC(=S)N[C@H](Cl)[C@]1(F)CC1=S",
   "barrier": 66,
   "reaction_energy": -203,
   "error": 3,
   "type": "addition"
  },
  {
   "product": "F[C@@]([S-])(/N=C/Cl)[C@@]1(F)CC1=[SH+]",
   "barrier": 70,
   "reaction_energy": 34,
   "error": 9,
   "type": "addition"
  },
  {
   "product": "F[C@](S)(/N=C/Cl)[C@@]1(F)C=C1S",
   "barrier": 78,
   "reaction_energy": -138,
   "error": 3,
   "type": "addition"
  },
  {
   "product": "F[C@]([S-])(/N=C/Cl)[C@@]1(F)CC1=[SH+]",
   "barrier": 83,
   "reaction_energy": 24,
   "error": 9,
   "type": "addition"
  }
 ]
}

---

{
 "reactant": "CC[C@H](C)[C@H](Cl)[SiH2]O",
 "reactions_kj_mol": [
  {
   "product": "CC[C@H](C)C[Si@@H](O)Cl",
   "barrier": 198,
   "reaction_energy": -177,
   "error": 2
  },
  {
   "product": "CC[C@H](C)C[Si@H](O)Cl",
   "barrier": 198,
   "reaction_energy": -175,
   "error": 2
  },
  {
   "product": "CC/C(C)=C/[SiH2]O.Cl",
   "barrier": 199,
   "reaction_energy": 61,
   "error": 2,
   "type": "loss of hydrogen chloride"
  },
  {
   "product": "CC[C@@H](Cl)[C@@H](C)[SiH2]O",
   "barrier": 229,
   "reaction_energy": -8,
   "error": 2
  },
  {
   "product": "CC[C@@H]([SiH2]O)[C@H](C)Cl",
   "barrier": 240,
   "reaction_energy": -3,
   "error": 2
  },
  {
   "product": "CC(CCl)CC[SiH2]O",
   "barrier": 375,
   "reaction_energy": -3,
   "error": 2
  }
 ]
}